Computed barriers for different R in [R]C1CCN1 (retro-[2+2] cycloaddition) (gas phase, no zero-point energy; products apart; closed-shell steps only; lowest routes found; machine-learned potential)

R = 2-oxopropyl: CC(=O)CC1CCN1 → C=C.CC(=O)CC=N

R,barrier / kcal/mol,reaction energy / kcal/mol
2-furyl,52 ± 2,+10 ± 1
4-(trifluoromethyl)phenyl,53 ± 2,+11 ± 1
dimethylamino,55 ± 2,+3 ± 1
methylthio,55 ± 2,+8 ± 1
aminomethyl,56 ± 2,+12 ± 1
cyclobutyl,56 ± 2,+12 ± 1
cyclopropyl,57 ± 2,+11 ± 1
2-oxopropyl,57 ± 2,+13 ± 1
allyl,58 ± 2,+13 ± 1
oxiranyl,58 ± 2,+13 ± 1
isopropyl,58 ± 2,+13 ± 1
difluoromethyl,58 ± 2,+16 ± 1
amino,58 ± 1,+5 ± 1
benzyl,59 ± 2,+13 ± 1
propargyl,59 ± 2,+13 ± 1
carboxymethyl,60 ± 2,+14 ± 1
chloro,61 ± 2,+13 ± 1
methoxy,62 ± 2,+4 ± 1
bromo,62 ± 2,+14 ± 1
phenoxy,64 ± 2,+10 ± 1
trifluoromethoxy,65 ± 2,+12 ± 1
methylsulfonyl,65 ± 2,+19 ± 1
carbamoyl,66 ± 2,+14 ± 1
acetamido,66 ± 2,+7 ± 1
fluoro,66 ± 2,+11 ± 1
nitro,69 ± 2,+18 ± 1